Computed reactions and their energies (electronic energies, gas phase; products apart; closed-shell steps only; machine-learned potential, ±0.6 kcal/mol)

reactant: C=C/C(SC)=C(/N)O
product: C/C=C(/SC)C(N)=O
reaction energy: -18.4 kcal/mol

reactant: C=C/C(SC)=C(/N)O
product: C=C/C(SC)=C(/[NH3+])[O-]
reaction energy: 17.5 kcal/mol

reactant: C=C/C(SC)=C(/N)O
product: CSC1=CCC1(N)O
reaction energy: 13.6 kcal/mol

reactant: C=C/C(SC)=C(/N)O
product: CC/C=C(\[S-])C(=[NH2+])O
reaction energy: 5.7 kcal/mol

* * *

reactant: CCNC(=C=C(C)OC)SC
product: C=C.CO/C(C)=C\C(=N)SC
reaction energy: 3.4 kcal/mol

reactant: CCNC(=C=C(C)OC)SC
product: CC#C/C(=N/CC)SC.CO
reaction energy: 15.3 kcal/mol

reactant: CCNC(=C=C(C)OC)SC
product: CCN=C=C=C(C)OC.CS
reaction energy: 23.4 kcal/mol

reactant: CCNC(=C=C(C)OC)SC
product: C=S.CCNC#CC(C)OC
reaction energy: 38.9 kcal/mol

reactant: CCNC(=C=C(C)OC)SC
product: C=O.CC#CC(NCC)SC
reaction energy: 21.0 kcal/mol

reactant: CCNC(=C=C(C)OC)SC
product: CCNC(=S)/C(C)=C(\C)OC
reaction energy: -28.7 kcal/mol

reactant: CCNC(=C=C(C)OC)SC
product: C.CC/N=C(/C#COC)SC
reaction energy: 28.3 kcal/mol

* * *

reactant: CC/N=C(/CC)C(C)O
product: C/C=C(/NCC)C(C)O
reaction energy: 1.4 kcal/mol

reactant: CC/N=C(/CC)C(C)O
product: C=C.CCC(=N)C(C)O
reaction energy: 15.4 kcal/mol

reactant: CC/N=C(/CC)C(C)O
product: C/C=N/C(=C/C)CC.O
reaction energy: 7.2 kcal/mol

reactant: CC/N=C(/CC)C(C)O
product: C=C/C(CC)=N\CC.O
reaction energy: 10.7 kcal/mol

reactant: CC/N=C(/CC)C(C)O
product: CCN[C@@]1(CC)O[C@H]1C
reaction energy: 9.5 kcal/mol

reactant: CC/N=C(/CC)C(C)O
product: C/C=N\C(=C\C)CC.O
reaction energy: 9.5 kcal/mol

reactant: CC/N=C(/CC)C(C)O
product: C/C=C(CC)\N=C\C.O
reaction energy: 6.7 kcal/mol

reactant: CC/N=C(/CC)C(C)O
product: C.C/C=N/C(=C\O)CC
reaction energy: 8.5 kcal/mol

reactant: CC/N=C(/CC)C(C)O
product: CC/C=N/CC.CC=O
reaction energy: 11.5 kcal/mol

* * *

reactant: CC[C@@H]1O[C@H](C)N[C@]1(C)N
product: CC[C@@H]1O[C@H](C)N=C1C.N
reaction energy: 5.5 kcal/mol

reactant: CC[C@@H]1O[C@H](C)N[C@]1(C)N
product: CC[C@H](O[C@H](C)N)C(C)=N
reaction energy: 11.2 kcal/mol